Computed activation energies (gas phase, electronic energies; closed-shell steps only)

Cl[C@@H]1C=CN[C@H]1Br
* Br.Clc1cc[nH]c1, barrier 28.9 ± 0.5 kcal/mol

* * *

C=C=C(C=C)C1CO1
* C#C/C(C=C)=C\CO, barrier 54.1 ± 0.4 kcal/mol
* C=CC#CCCC=O, barrier 54.9 ± 0.3 kcal/mol
* C=CC1=COCC1=C, barrier 55.7 ± 0.3 kcal/mol
* C=CC(C=C)=CC=O, barrier 62.4 ± 2.0 kcal/mol
* C=C=C(C=C)C(C)=O, barrier 64.7 ± 2.0 kcal/mol
* C#C.CC#CC1CO1, barrier 73.0 ± 0.3 kcal/mol
* C#C/C(C=C)=C/OC, barrier 79.3 ± 0.3 kcal/mol

* * *

O=COC(=O)C1=CCC=NC1
* O=C=C1CN=CCC1OC=O, barrier 35.9 ± 0.8 kcal/mol
* O=C1O[C@@H](O)[C@H]2CC=NC=C12, barrier 52.6 ± 0.8 kcal/mol
* O=C=C1CCC=NC1.O=C=O, barrier 55.5 ± 0.8 kcal/mol
* O=COC(=O)C12C=CCN1C2, barrier 61.4 ± 0.8 kcal/mol
* O=COC(=O)[C@@H]1C=N[C@@H]2C[C@@H]21, barrier 66.7 ± 0.8 kcal/mol
* O=COC(=O)C1=CN=CCC1, barrier 85.3 ± 0.8 kcal/mol

* * *

C[C@@]1(SN=C=C=O)C[C@H]1N=N
* CC1(SN=C=C=O)C=NNC1, barrier 47.4 ± 0.8 kcal/mol
* C=C(C/C=N/N)SN=C=C=O, barrier 55.6 ± 0.8 kcal/mol

* * *

C1OC2=C(O1)SNOC2
* C=C1OCOC1=S.N=O, barrier 19.5 ± 0.6 kcal/mol
* N=S=C1OCOC12CO2, barrier 31.1 ± 2.1 kcal/mol
* O=C1SNOCC12CO2, barrier 42.8 ± 0.6 kcal/mol
* N=[S+][C-]1OCO/C1=C/O, barrier 48.4 ± 0.6 kcal/mol
* NO/C=C1/OCOC1=S, barrier 54.0 ± 2.1 kcal/mol

* * *

C=N[C@@H]1O[C@]1(CN)/N=C\F
* C=N[C@@H]1O[C@@]12CNC=N2.F, barrier 27.6 ± 0.7 kcal/mol
* C=NC(F)/N=C(\C=O)CN, barrier 32.3 ± 0.7 kcal/mol
* NCC1=NC(F)CN=CO1, barrier 39.7 ± 0.7 kcal/mol
* C=N.C=NC1O/C1=N/CF, barrier 64.1 ± 0.7 kcal/mol

* * *

N/N=C\CONS
* N/N=C\CO.N=S, barrier 40.4 ± 0.5 kcal/mol

* * *

CC1(C)C(=O)SC/C1=C\N
* C=C(C=N)C(C)(C)C(=O)S, barrier 72.3 ± 0.7 kcal/mol
* CC(C)(C=O)/C(C=S)=C/N, barrier 77.4 ± 0.7 kcal/mol
* C[C@@]12C[C@]1(CN)CSC2=O, barrier 87.4 ± 2.1 kcal/mol